Loss of hydrogen bromide, calculated barrier and reaction energy (gas phase, no zero-point energy; products apart; closed-shell steps only; ±2 kJ/mol)

(barrier, reaction energy; kJ/mol)
CC(N)(Br)[Si](C)(C)O | Br.C=C(N)[Si](C)(C)O | 91 | 102
COC(C)(Br)OCBr | Br.C=C(OC)OCBr | 102 | 104
CC1(Br)OCS1 | Br.C=C1OCS1 | 118 | 83
CNCC(O)Br | Br.CNCC=O | 149 | 73
C[C@@H](C(=O)F)[C@](C)(S)Br | Br.CC(=S)C(C)C(=O)F | 182 | 63
CC(Br)OC1(Br)COC1 | Br.CC(Br)OC1=COC1 | 191 | 116
C=C(C)/C(=C\C)C(=O)Br | Br.C=CC(=C=O)C(=C)C | 194 | 128
CNCC(O)Br | Br.CN/C=C/O | 196 | 104
CC[C@@H]1C[C@@]1(C)[C@@H](Br)CC | Br.C/C=C/[C@]1(C)C[C@H]1CC | 220 | 96
OC(O)/C(Br)=C/Br | Br.OC1O/C1=C\Br | 323 | 162